Calculated reaction energies (gas phase, no zero-point energy; reactants and products apart; closed-shell steps only; ±0.6 kcal/mol)

CON(C#N)C(=O)F

| product | reaction energy (kcal/mol) |
|---|---|
| C=O.N=C=NC(=O)F | -25.1 |
| C=O.N#C/N=C(/O)F | -19.3 |
| C=O.N#CNC(=O)F | -30.6 |


[CH2-][S+](C)C.c1ccncc1

| product | reaction energy (kcal/mol) |
|---|---|
| C[S+](C)CC1C=CC=C[N-]1 | +11.1 |
| C[S+](C)CC1C=C[N-]C=C1 | +12.0 |


CC1CCC(O)=C1SC#CO

| product | reaction energy (kcal/mol) |
|---|---|
| C#CO.CC1CCC(=O)C1=S | +16.8 |
| CC1CCC(O)=C1[S+]=C=C[O-] | +5.3 |
| C[C@H]1CCC(=O)[C@H]1SC#CO | -5.9 |


C[C@H]1C[C@@](C)(O)CN1O

| product | reaction energy (kcal/mol) |
|---|---|
| C[C@H]1C[C@@](C)(O)C=N1.O | -23.9 |
| CC1=CC(C)N(O)C1.O | +16.4 |
| CC1=NCC(C)(O)C1.O | -28.0 |
| C[C@H]1C[C@@](C)(O)[C@H](O)N1 | -34.4 |
| CC(=O)CC(C)N(C)O | +6.7 |
| CCCC(C)(O)CN=O | +20.4 |
| CC(CC(C)(C)O)N=O | +16.7 |